Lowest calculated barriers found (gas phase, electronic energies; relative to separate molecules; products apart, ions in contact; closed-shell steps only)

Reactions of C[C@@H]1[C@@H](N)N1[SiH2]O

| product | reaction energy (kJ/mol) | barrier (kJ/mol) | kind |
|---|---|---|---|
| CC1C(N)[NH+]1[SiH2][O-] | 94 ± 2 | 177 ± 2 | [1,3] hydrogen shift |
| CC1C=N1.N[SiH2]O | 116 ± 2 | 197 ± 2 |  |
| C/C=[N+](\[CH-]N)[SiH2]O | 135 ± 2 | 234 ± 9 | ring opening |
| CC(C=N)N[SiH2]O | -49 ± 2 | 255 ± 2 |  |
| CC(N)/C=N/[SiH2]O | -37 ± 2 | 269 ± 2 |  |
| C=CC(N)N[SiH2]O | -33 ± 2 | 298 ± 2 |  |

Reactions of CC1COP1.POCCCS

| product | reaction energy (kJ/mol) | barrier (kJ/mol) | kind |
|---|---|---|---|
| CCCOPC(CCS)OP | -84 ± 3 | 309 ± 3 |  |
| CCCOPC(CS)COP | -86 ± 3 | 312 ± 3 |  |

Reactions of C#CC1(C(=O)Cl)NCC=C1C

| product | reaction energy (kJ/mol) | barrier (kJ/mol) | kind |
|---|---|---|---|
| C#CC1=NCC=C1C.Cl.[C-]#[O+] | 41 ± 3 | 98 ± 3 |  |
| C#C.Cc1cc[nH]c1C(=O)Cl | -43 ± 3 | 241 ± 3 | loss of acetylene |
| C=C1N2CC=C(C)C12C(=O)Cl | 1 ± 3 | 366 ± 4 |  |
| C#C[C@@]1(C(=O)Cl)N2CC[C@@]21C | 130 ± 3 | 387 ± 9 |  |

Reactions of C=NC(O)=C=C=C(C)Cl

| product | reaction energy (kJ/mol) | barrier (kJ/mol) | kind |
|---|---|---|---|
| CC(Cl)=C=C1CN=C1O | -43 ± 3 | 110 ± 3 | ring closure (ring of 4) |
| CC1(Cl)C#CC(O)=NC1 | 16 ± 3 | 120 ± 3 | ring closure (ring of 6) |
| C=[NH+]C([O-])=C=C=C(C)Cl | 46 ± 3 | 160 ± 3 | [1,3] hydrogen shift |
| C=C=C=C=C(O)N=C.Cl | 120 ± 3 | 274 ± 3 | loss of hydrogen chloride |

Reactions of COC([O-])(OC)OC

| product | reaction energy (kJ/mol) | barrier (kJ/mol) | kind |
|---|---|---|---|
| COC.COC(=O)[O-] | -99 ± 1 | 247 ± 1 |  |
| COC(=O)OC.[CH2-]O | 205 ± 1 | 311 ± 1 |  |

Reactions of CB1C(C)=C(CO)CC1N=O

| product | reaction energy (kJ/mol) | barrier (kJ/mol) | kind |
|---|---|---|---|
| C=C(CO)C1(C)ON=CB1C | -17 ± 3 | 161 ± 3 | [3,3] sigmatropic shift |
| C[B-]12C3C/C(=C\O)C1(C)[O+]2N3 | 27 ± 3 | 214 ± 3 |  |
| CB1[C@@H](C)[C@@]2(CO2)C[C@H]1N=O | 73 ± 3 | 274 ± 3 |  |
| CB1[C@@H](N=O)C[C@]2(CO2)[C@@H]1C | 71 ± 3 | 281 ± 3 |  |
| C=C1CC(N=O)B(C)C1=C.O | 63 ± 3 | 299 ± 3 | loss of water |
| C=O.CB1C(C)=CCC1N=O | 82 ± 3 | 389 ± 3 | loss of formaldehyde |